Isomers, calculated energies in kcal/mol (gas phase, no zero-point energy; best shapes found; from a machine-learned potential)

| isomer | energy |
|---|---|
| C/C(Br)=C1/COC(C)C1 | 0.0 |
| C=C(Br)C1(C)CCOC1 | 7.3 ± 0.6 |
| C=C(Br)C(=C)COCC | 23.8 ± 0.6 |
| CCOCC1=C(Br)CC1 | 28.6 ± 0.6 |

| isomer | energy |
|---|---|
| CC1=C[C@@H](Cl)C(=O)[C@H]1Br | 0.0 |
| CC1=CC(Cl)=C(O)C1Br | 6.9 ± 0.6 |
| CC1=CC(Cl)C(O)=C1Br | 7.6 ± 0.6 |
| CC(/C=C\Cl)=C(\Br)C=O | 21.2 ± 0.6 |
| CC1=C[C@@H]2O[C@]2(Cl)[C@H]1Br | 24.2 ± 0.6 |
| C=C1[C@H](Br)[C@]2(O)[C@H](Cl)[C@H]12 | 45.3 ± 0.7 |

| isomer | energy |
|---|---|
| C=CC(F)N/C=C/CCO | 0.0 |
| N=CC(C/C=C/F)CCO | 0.5 ± 0.7 |
| C=C[C-](F)/[NH+]=C/CCCO | 30.9 ± 0.7 |

| isomer | energy |
|---|---|
| CSC(C=N)C/C=C/C#N | 0.0 |
| CSC(C=N)C/C=C\C#N | 0.3 ± 0.7 |
| C=CC(C#N)N/C=C\SC | 10.3 ± 0.7 |
| CS/C=C\N1[C@H](C#N)[C@@H]1C | 19.2 ± 0.7 |

| isomer | energy |
|---|---|
| CCC#C/C(=C/N)NC | 0.0 |
| CNC(=C=C1CC1)CN | 23.0 ± 0.6 |
| CCC=C=C(C=[NH2+])[N-]C | 30.8 ± 2.1 |

| isomer | energy |
|---|---|
| CCC(Br)/C(C)=[N+](\C)[O-] | 0.0 |
| C=C(C(Br)CC)N(C)O | 7.0 ± 0.6 |
| CC[C@@H](Br)[C@@]1(C)ON1C | 7.4 ± 0.6 |